Isomers, calculated energies in eV (gas phase, electronic energies; best shapes found; ±0.019 eV)

CCCC1=CC(C)C(C)=C1  0.00
C=C1CCCC1/C(C)=C/C  0.32
C#CC(CCC)/C(C)=C/C  1.60

CN[C@]1(Cl)C[C@H]1C  0.00
CN[C@H]1C[C@@]1(C)Cl  0.19
C=[NH+][CH-]C(C)(C)Cl  0.82